Computed reactions, easiest found (gas phase, electronic energies; products apart; closed-shell steps only)

Reactant: C=C1O[C@@H](C)CC[C@H]1C
Product: C=CCCC(C)C(C)=O
Reaction energy: 1.8 ± 0.4 kcal/mol
Barrier: 48.6 ± 0.4 kcal/mol

Reactant: C=C1O[C@@H](C)CC[C@H]1C
Product: C/C=C\CC(C)C(C)=O
Reaction energy: 0.2 ± 0.4 kcal/mol
Barrier: 62.9 ± 0.4 kcal/mol

Reactant: C=C1O[C@@H](C)CC[C@H]1C
Product: C=CC(C)CCC(C)=O
Reaction energy: 2.3 ± 0.4 kcal/mol
Barrier: 95.4 ± 0.4 kcal/mol


Reactant: C=C(C)OCC(=O)C(O)=S
Product: C=C1CC(O)(C(O)=S)CO1
Reaction energy: -8.3 ± 0.7 kcal/mol
Barrier: 41.8 ± 0.7 kcal/mol

Reactant: C=C(C)OCC(=O)C(O)=S
Product: C=C(OCC(C)=O)C(O)=S
Reaction energy: -0.5 ± 0.7 kcal/mol
Barrier: 45.4 ± 0.7 kcal/mol

Reactant: C=C(C)OCC(=O)C(O)=S
Product: C#CC.O=C(CO)C(O)=S
Reaction energy: 32.4 ± 0.7 kcal/mol
Barrier: 83.1 ± 0.7 kcal/mol


Reactant: CC1=C(C)C(=O)C(C)N1
Product: CC(=N)/C(C)=C1/OC1C
Reaction energy: 46.6 ± 0.6 kcal/mol
Barrier: 61.3 ± 0.6 kcal/mol

Reactant: CC1=C(C)C(=O)C(C)N1
Product: Cc1[nH]c(C)c(O)c1C
Reaction energy: 4.9 ± 0.6 kcal/mol
Barrier: 71.1 ± 0.7 kcal/mol

Reactant: CC1=C(C)C(=O)C(C)N1
Product: C[C@@H]1N[C@H]2C[C@]1(C)C2=O
Reaction energy: 32.0 ± 0.7 kcal/mol
Barrier: 89.0 ± 2.1 kcal/mol

Reactant: CC1=C(C)C(=O)C(C)N1
Product: C.CC1=C(C)C(=O)C=N1
Reaction energy: 29.8 ± 0.6 kcal/mol
Barrier: 97.0 ± 0.6 kcal/mol

Reactant: CC1=C(C)C(=O)C(C)N1
Product: CC1=C(C)[C@@]2(O)[C@H](C)N12
Reaction energy: 61.6 ± 0.6 kcal/mol
Barrier: 102.8 ± 0.7 kcal/mol

Reactant: CC1=C(C)C(=O)C(C)N1
Product: C/C=N/C(C)=C(/C)C=O
Reaction energy: 25.6 ± 0.6 kcal/mol
Barrier: 116.6 ± 2.1 kcal/mol


Reactant: C=C=NC1(C)CCCS1
Product: CC#N.CC1=CCCS1
Reaction energy: -9.2 ± 0.6 kcal/mol
Barrier: 34.3 ± 0.7 kcal/mol

Reactant: C=C=NC1(C)CCCS1
Product: C=C1CCCS1.CC#N
Reaction energy: -7.4 ± 0.6 kcal/mol
Barrier: 35.3 ± 0.7 kcal/mol

Reactant: C=C=NC1(C)CCCS1
Product: C#C/N=C(/C)CCCS
Reaction energy: 25.6 ± 0.6 kcal/mol
Barrier: 56.7 ± 0.6 kcal/mol

Reactant: C=C=NC1(C)CCCS1
Product: C=C=NC(=C)CCCS
Reaction energy: 19.3 ± 0.6 kcal/mol
Barrier: 67.7 ± 2.1 kcal/mol

Reactant: C=C=NC1(C)CCCS1
Product: C=C=NC(C)(S)CC=C
Reaction energy: 19.3 ± 0.6 kcal/mol
Barrier: 78.3 ± 2.1 kcal/mol


Reactant: C[C@@H]1[C@@H]2CCS[C@H]12
Product: C/C=C1\CCCS1
Reaction energy: -11.7 ± 0.5 kcal/mol
Barrier: 67.5 ± 2.1 kcal/mol


Reactant: C#CNCC(C)CC
Product: C=C(C)CC.C=C=N
Reaction energy: 1.9 ± 0.6 kcal/mol
Barrier: 48.5 ± 0.6 kcal/mol

Reactant: C#CNCC(C)CC
Product: C[C@@H]1C[C]NC[C@H]1C
Reaction energy: -6.9 ± 0.6 kcal/mol
Barrier: 55.1 ± 0.6 kcal/mol

Reactant: C#CNCC(C)CC
Product: CCC1CC[C]NC1
Reaction energy: -5.2 ± 0.6 kcal/mol
Barrier: 57.7 ± 0.6 kcal/mol

Reactant: C#CNCC(C)CC
Product: CCC1(C)CC=NC1
Reaction energy: -40.8 ± 0.6 kcal/mol
Barrier: 74.6 ± 0.6 kcal/mol

Reactant: C#CNCC(C)CC
Product: C=C1CC(CC)CN1
Reaction energy: -37.1 ± 0.6 kcal/mol
Barrier: 78.4 ± 2.1 kcal/mol

Reactant: C#CNCC(C)CC
Product: C#CN.C=C(C)CC
Reaction energy: 16.0 ± 0.6 kcal/mol
Barrier: 78.8 ± 0.6 kcal/mol

Reactant: C#CNCC(C)CC
Product: C#CN=C.CCCC
Reaction energy: 22.1 ± 0.6 kcal/mol
Barrier: 97.4 ± 0.6 kcal/mol